Isomers, calculated energies in kcal/mol (electronic energies, gas phase; best shapes found)

| isomer | energy |
|---|---|
| C=C/C=C(\C)OC=O | 0.0 |
| CC1=CC(OC=O)C1 | 6.8 ± 0.3 |
| CC1(OC=O)C=CC1 | 8.5 ± 0.3 |
| C[C@]12C=C[C@H]1OCO2 | 21.8 ± 0.4 |
| C[C@]12C=C[C@H]1[C@@H](O)O2 | 30.7 ± 0.3 |

| isomer | energy |
|---|---|
| CC/C(C#N)=C(/C)Cl | 0.0 |
| CC/C(C#N)=C(\C)Cl | 2.3 ± 0.6 |
| CCC1=C(Cl)CC1=N | 23.2 ± 0.6 |
| C=C(Cl)C(=C=N)CC | 28.6 ± 0.6 |
| C=C(Cl)C1(CC)C=N1 | 46.3 ± 0.6 |
| C/C(Cl)=C1/C(=N)C1C | 47.5 ± 0.6 |

| isomer | energy |
|---|---|
| CN1CCC(N)=C(S)C1 | 0.0 |
| N[C@]12CCN(C[C@@H]1S)C2 | 0.8 ± 0.6 |
| CCN1CC(=N)C(S)C1 | 5.0 ± 0.6 |
| N=C1CCN(CCS)C1 | 5.0 ± 0.6 |
| NC1CCN(CC=S)C1 | 13.7 ± 0.6 |
| CCN1CC(=[NH2+])C([S-])C1 | 23.8 ± 0.6 |

| isomer | energy |
|---|---|
| C=C1COPC1(C)C | 0.0 |
| CC1(C)P2OCC21C | 8.9 ± 0.6 |
| C=C(C=O)C(C)(C)P | 15.7 ± 0.6 |

| isomer | energy |
|---|---|
| BN(C)CC=C | 0.0 |
| [BH3-][N+]1=CC(C)C1 | 29.0 ± 0.4 |
| [BH3-][N+](=C)CC=C | 30.1 ± 0.4 |
| CC1C[N+]12[BH2-]C2 | 36.5 ± 0.5 |

| isomer | energy |
|---|---|
| C/N=C/P(C)C | 0.0 |
| C/N=C/CPC | 3.1 ± 0.4 |
| C=C(NC)PC | 6.3 ± 0.4 |
| C/N=C\CPC | 6.6 ± 0.4 |
| CNC1CP1C | 8.3 ± 0.4 |
| C[NH2+]C1[CH-]P1C | 65.7 ± 0.4 |

| isomer | energy |
|---|---|
| CC1=C(C(C)N(C)C=O)SC1 | 0.0 |
| CC(=N\C=O)/C(C)=C(\C)CS | 1.9 ± 0.8 |
| CC(=C=C(C)N(C)C=O)CS | 12.2 ± 0.8 |

| isomer | energy |
|---|---|
| N/C(C=S)=C/CCO | 0.0 |
| CCO/C=C(\N)C=S | 7.0 ± 0.6 |
| CCO/C=C(/N)C=S | 14.3 ± 0.6 |
| N/C(=C/S)C1CCO1 | 18.7 ± 0.6 |

| isomer | energy |
|---|---|
| C/N=C(\C)ONSN=O | 0.0 |
| C/N=C(/C)ONSN=O | 5.6 ± 0.6 |
| C=C(ONS)N(C)N=O | 14.9 ± 0.7 |
| C=C1ONSN(O)N1C | 24.2 ± 0.6 |
| C=C([N-]C)ON/[S+]=N\O | 49.4 ± 2.1 |

| isomer | energy |
|---|---|
| CNC(=O)CCC(C)O | 0.0 |
| CO[C@]1(N)CC[C@@H](C)O1 | 13.4 ± 0.6 |
| COC(=N)CCC(C)O | 17.3 ± 0.6 |